Easiest reactions found, calculated (gas phase, electronic energies; reactants and products apart; closed-shell steps only; machine-learned potential)

From CCCC(CS)OC
- CCC/C=C/S.CO: activation energy 66.1 ± 0.6 kcal/mol, energy change 15.3 ± 0.6 kcal/mol
- C=C(CCC)OC.S: activation energy 77.3 ± 2.1 kcal/mol, energy change 12.9 ± 0.6 kcal/mol
- C=S.CCCCOC: activation energy 78.1 ± 0.6 kcal/mol, energy change 27.4 ± 0.6 kcal/mol
- CC/C=C/OC.CS: activation energy 83.4 ± 2.1 kcal/mol, energy change 20.2 ± 0.6 kcal/mol
- CCCCC(S)OC: activation energy 87.0 ± 0.6 kcal/mol, energy change -3.2 ± 0.6 kcal/mol
- C.CCCC(=O)CS: activation energy 89.5 ± 2.1 kcal/mol, energy change -7.3 ± 0.6 kcal/mol
- C.CCC(C=O)CS: activation energy 98.3 ± 0.6 kcal/mol, energy change -1.1 ± 0.6 kcal/mol


From C[C@@H]1CCN(O)C[C@@H]1C
- C[C@@H]1CCN=C[C@@H]1C.O: activation energy 64.3 ± 0.6 kcal/mol, energy change -22.1 ± 0.6 kcal/mol
- C[C@@H]1CC=NC[C@@H]1C.O: activation energy 64.3 ± 0.6 kcal/mol, energy change -22.6 ± 0.6 kcal/mol
- C[C@@H]1[C@H](C)CCN[C@H]1O: activation energy 83.9 ± 0.6 kcal/mol, energy change -33.7 ± 0.6 kcal/mol
- CC[C@@H](C)[C@@H](C)CN=O: activation energy 106.6 ± 0.7 kcal/mol, energy change 21.6 ± 0.6 kcal/mol


From C#CCNC.OC=S
- C=C(CNC)SC=O: activation energy 25.6 ± 0.6 kcal/mol, energy change -38.1 ± 0.6 kcal/mol
- CNC=C=CC(O)S: activation energy 28.6 ± 0.6 kcal/mol, energy change -14.3 ± 0.6 kcal/mol
- CNC/C=C/SC=O: activation energy 32.4 ± 0.6 kcal/mol, energy change -38.1 ± 0.6 kcal/mol
- CNCC1=CC(O)S1: activation energy 44.3 ± 2.1 kcal/mol, energy change -26.6 ± 0.6 kcal/mol
- CNCC1=CSC1O: activation energy 48.7 ± 0.6 kcal/mol, energy change -25.4 ± 0.6 kcal/mol
- C=C(CNC)OC=S: activation energy 50.9 ± 0.6 kcal/mol, energy change -27.4 ± 0.6 kcal/mol


From C[C@@H]1CC[C@@H]2[C@H](P)[C@@H]21
- C[C@H]1C=C[C@@H](P)CC1: activation energy 57.7 ± 2.1 kcal/mol, energy change -11.7 ± 0.6 kcal/mol
- C[C@@H]1CCC[C@@H]1C=P: activation energy 64.1 ± 2.1 kcal/mol, energy change -6.2 ± 0.6 kcal/mol
- C[C@@H]1CCC[C@@H]2P[C@H]12: activation energy 76.9 ± 2.1 kcal/mol, energy change -12.7 ± 0.6 kcal/mol


From CC1CNC([SiH3])=C2NCN21
- C[C@@H]1CN[C@]2([SiH3])CNC2=N1: activation energy 36.9 ± 2.1 kcal/mol, energy change -11.5 ± 0.7 kcal/mol
- C=[NH+]C1=C([SiH3])NCC(C)[N-]1: activation energy 37.1 ± 2.1 kcal/mol, energy change 9.6 ± 2.1 kcal/mol
- C[C@@H]1CN[C@@H]([SiH3])C2=NCN21: activation energy 71.4 ± 0.7 kcal/mol, energy change -5.7 ± 0.7 kcal/mol
- CC1CNC([SiH3])=C2[N-]C[NH+]21: activation energy 71.8 ± 0.7 kcal/mol, energy change 34.3 ± 0.8 kcal/mol
- C[C@@H]1[C@H]2N[C@@H]([SiH3])[C@]23NCN13: activation energy 81.5 ± 0.7 kcal/mol, energy change 35.6 ± 0.7 kcal/mol


From C=CC(C)(Cl)CC(C)C
- C=C/C(C)=C\C(C)C.Cl: activation energy 46.9 ± 0.6 kcal/mol, energy change 13.3 ± 0.6 kcal/mol
- C=CC(=C)CC(C)C.Cl: activation energy 47.2 ± 0.7 kcal/mol, energy change 14.4 ± 0.6 kcal/mol
- C/C=C(/C)C(Cl)C(C)C: activation energy 83.1 ± 2.1 kcal/mol, energy change -4.2 ± 0.6 kcal/mol